[R]COC(C)=O with hydrogen sulfide (addition): calculated barriers for 11 substituents R (electronic energies, gas phase; relative to separate molecules; lowest routes found; machine-learned potential, ±0.6 kcal/mol)

R = methoxymethyl: COCCOC(C)=O.S → COCCOC(C)(O)S

| R | barrier (kcal/mol) | reaction energy (kcal/mol) |
|---|---|---|
| hydroxymethyl | 39.4 | +9.4 |
| methoxymethyl | 37.9 | +7.8 |
| 2-thienyl | 38.2 | +8.0 |
| methylsulfonyl | 40.1 | +7.4 |
| dimethylamino | 40.8 | +10.3 |
| H | 37.2 | +7.5 |
| methylthio | 39.0 | +6.1 |
| bromo | 41.2 | +5.3 |
| tert-butyl | 36.4 | +6.8 |
| amino | 37.3 | +7.0 |
| dimethylphosphino | 36.7 | +6.0 |